Computed reactions, easiest found (gas phase, electronic energies; products apart; closed-shell steps only; machine-learned potential)

Start: CSSC(=O)C1NS1
  CSSC(=O)/C=[NH+]/[S-]   barrier 124 ± 9 kJ/mol, ΔE = -19 ± 2 kJ/mol  (ring opening)
  CSSC(=O)/C=[NH+]\[S-]   barrier 153 ± 9 kJ/mol, ΔE = 1 ± 3 kJ/mol  (ring opening)
  C=S.OC(=S)C1NS1   barrier 216 ± 2 kJ/mol, ΔE = 146 ± 2 kJ/mol
  CSS/C(O)=C1\NS1   barrier 296 ± 2 kJ/mol, ΔE = 107 ± 2 kJ/mol  ([1,3] hydrogen shift)
Start: C=CN(C)C(=O)CCF
  C/C=[N+](C)\C([O-])=C\CF   barrier 232 ± 3 kJ/mol, ΔE = 145 ± 3 kJ/mol  ([1,5] hydrogen shift)
  C=CC(=O)N(C)C=C.F   barrier 252 ± 3 kJ/mol, ΔE = 58 ± 3 kJ/mol  (loss of hydrogen fluoride)
  C#C.C/N=C(/O)CCF   barrier 314 ± 3 kJ/mol, ΔE = 213 ± 3 kJ/mol  (loss of acetylene)
  C=CF.C=CN(C)[C]O   barrier 349 ± 3 kJ/mol, ΔE = 313 ± 3 kJ/mol
  C=CN(C)CCC(=O)F   barrier 377 ± 3 kJ/mol, ΔE = 12 ± 3 kJ/mol
Start: NS/N=C(/S)CO
  NSNC(=S)CO   barrier 118 ± 2 kJ/mol, ΔE = -51 ± 2 kJ/mol  ([1,3] hydrogen shift)
Start: FC12CC=C1OCC2=S
  C=CC1=C(F)C(=S)CO1   barrier 125 ± 3 kJ/mol, ΔE = -145 ± 3 kJ/mol  (ring opening)
  FC12CCC1=[O+]C=C2[S-]   barrier 255 ± 3 kJ/mol, ΔE = 62 ± 9 kJ/mol  (hydrogen shift)
  FC12CC=C1OC=C2S   barrier 259 ± 3 kJ/mol, ΔE = -5 ± 3 kJ/mol  ([1,3] hydrogen shift)
  F.S=C1COC2=C1C=C2   barrier 316 ± 9 kJ/mol, ΔE = 117 ± 3 kJ/mol  (loss of hydrogen fluoride)